Calculated barriers (electronic energies, gas phase; relative to separate molecules; closed-shell steps only)

Cl[C:1]1=C[C@H:2]2[C@@H]1[S:3]2>>Cl[C@@:1]12C=[CH:2][C@@H]1[S:3]2
broken C2–S3; formed C1–S3
barrier 22 ± 1 kcal/mol

ClC1=C[C@H:1]2S[C@@H:2]12>>Clc1c[cH:1]s[cH:2]1
broken C1–C2
barrier 38 ± 2 kcal/mol

ClC1=C[C@@H:1]2[S:2][C@H:3]12>>ClC1=C[CH2:1][C:3]1=[S:2]
broken C1–S2, C3–H4; formed C1–H4
barrier 54 ± 2 kcal/mol

Cl[C:1]1=C[C@H:2]2[S:3][C@@H:4]12>>Cl[CH:1]1C=[CH:2][C:4]1=[S:3]
broken C2–S3, C4–H5; formed C1–H5
barrier 54 ± 1 kcal/mol

COC(=O)C/[CH:2]=C/[CH2:1][O:3]S(C)(=O)=[O:4]>>COC(=O)C[CH:2](C=[CH2:1])[O:4]S(C)(=O)=[O:3]
broken C1–O3; formed C2–O4
barrier 34 ± 1 kcal/mol

COC(=O)C/C=C/COS(=O)([CH3:1])=[O:2]>>COC(=O)C/C=C/COS(=O)(=[CH2:1])[OH:2]
broken C1–H3; formed O2–H3
barrier 70 ± 1 kcal/mol

COC([CH2:1]/C=C/COS(C)(=O)=O)=[O:2]>>CO/C(=[CH:1]/C=C/COS(C)(=O)=O)[OH:2]
broken C1–H3; formed O2–H3
barrier 75 ± 1 kcal/mol

COC(=O)C/[CH:2]=[CH:1]/COS(=O)([CH3:3])=[O:4]>>COC(=O)C[CH:2]1[CH2:1]COS(=O)(=[CH2:3])[O:4]1
broken C3–H5; formed C1–H5, C2–O4
barrier 75 ± 1 kcal/mol

CO[C:3]([CH2:2]/C=[CH:1]/COS(C)(=O)=O)=[O:4]>>CO[C@@H:3]1[CH:2]=C[C@H:1](COS(C)(=O)=O)[O:4]1
broken C2–H5; formed C1–O4, C3–H5
barrier 85 ± 1 kcal/mol

O=C=[C:1]=[CH:2]C(=O)[CH2:3]C=[O:4]>>O=C=[CH:1][CH:2]1C(=O)[CH:3]=C[O:4]1
broken C3–H5; formed C1–H5, C2–O4
barrier 37 ± 1 kcal/mol

O=C=C=CC([CH2:1][CH:2]=O)=[O:3]>>O=C=C=CC(=[CH2:1])[OH:3].[O+]#[C-:2]
broken C1–C2, C2–H4; formed O3–H4
barrier 41 ± 1 kcal/mol

O=C=C=CC([CH2:1]C=O)=[O:2]>>O=C=C=C/C(=[CH:1]/C=O)[OH:2]
broken C1–H3; formed O2–H3
barrier 61 ± 1 kcal/mol

C/C=C/[CH2:1][O:2][N+:3](=O)[O-:4]>>C/C=C/[CH:1]=[O:2].O=[N:3][OH:4]
broken C1–H5, O2–N3; formed O4–H5
barrier 44 ± 1 kcal/mol

CCCO[C:1]1([F:2])OC[CH2:3][CH2:4][O:5]1>>CCCO[C:1](OC[CH:3]=[CH2:4])=[O:5].[FH:2]
broken C1–F2, C3–H6, C4–O5; formed F2–H6
barrier 55 ± 1 kcal/mol

CC[CH2:1][O:2][C:3]1([F:4])OCCCO1>>C1CO[C:3](=[O:2])OC1.CC[CH2:1][F:4]
broken C1–O2, C3–F4; formed C1–F4
barrier 71 ± 1 kcal/mol

CCC[O:1][C:2]1(F)OCC[CH2:3][O:4]1>>CCC[O:1][CH2:3]CCO[C:2](F)=[O:4]
broken O1–C2, C3–O4; formed O1–C3
barrier 73 ± 1 kcal/mol

CCCOC1(F)OC[CH2:3][CH2:2][O:1]1>>CCCOC(F)(OC[CH:3]=[CH2:2])[OH:1]
broken O1–C2, C3–H4; formed O1–H4
barrier 81 ± 1 kcal/mol

CCCOC1(F)OC[CH2:3][CH2:2][O:1]1>>CCCO[C@@]1(F)OC[C@H:3]([CH3:2])[O:1]1
broken O1–C2, C3–H4; formed O1–C3, C2–H4
barrier 89 ± 1 kcal/mol

CCCO[C:1]1(F)OCC[CH2:2][O:3]1>>CCCO[CH:1](F)OCC[CH:2]=[O:3]
broken C1–O3, C2–H4; formed C1–H4
barrier 92 ± 1 kcal/mol

[Cl][Al-]([Cl])([Cl])[Cl+:2][CH2:1][CH:3]1CC1>>[Cl][Al-]([Cl])([Cl])[Cl+:2][C:3]1([CH3:1])CC1
broken C1–Cl2, C3–H4; formed C1–H4, Cl2–C3
barrier 47 ± 1 kcal/mol

[Cl][Al-:3]([Cl])([Cl+:2][CH2:1]C1CC1)[Cl:4]>>[Cl][Al-:3]([Cl])([CH2:1]C1CC1)[Cl+:2][Cl:4]
broken C1–Cl2, Al3–Cl4; formed C1–Al3, Cl2–Cl4
barrier 88 ± 1 kcal/mol

CC/C(=N/C(F)=[S:2])[NH2:1]>>CCC(/N=C(/F)[SH:2])=[NH:1]
broken N1–H3; formed S2–H3
barrier 13 ± 1 kcal/mol

CC/C(=N/[C:2](=S)[F:3])[NH2:1]>>CCC(N=[C:2]=S)=[NH:1].[FH:3]
broken N1–H4, C2–F3; formed F3–H4
barrier 22 ± 1 kcal/mol

N/[C:2](C[CH3:1])=N\C(F)=[S:3]>>N[C:2]1(/N=C(/F)[SH:3])C[CH2:1]1
broken C1–H4; formed C1–C2, S3–H4
barrier 54 ± 1 kcal/mol

CC(C=N)[CH:1]=[NH:2].O=C=[C:4]=C(Cl)[CH3:3]>>C[C@H](C=N)[C@H:1]([NH2:2])[C:4](=C=O)C(Cl)=[CH2:3]
broken C3–H5; formed C1–C4, N2–H5
barrier 22 ± 1 kcal/mol

CC(C=N)C=[NH:1].C[C:2](Cl)=[C:3]=C=O>>C[C@H](C=N)/C=[N:1]\[C:3](=C=O)[C@H:2](C)Cl
broken N1–H4; formed N1–C3, H4–C2
barrier 52 ± 2 kcal/mol